Computed activation energies (gas phase, electronic energies; machine-learned potential, ±0.6 kcal/mol)

reaction, barrier (kcal/mol)
N=NCCC/C=C\O>>OCC1CCC=NN1,51.4
N=NCCC/C=C\O>>OC1CCCC=NN1,52.3